Computed reactions, easiest found (electronic energies, gas phase; reactants and products apart; from a machine-learned potential, ±0.7 kcal/mol)

# C[C@@H]1CNCB[C@H]1CN
→ CC1C[NH+]2C[BH-]2C1CN: barrier 8.7 kcal/mol; reaction energy -9.0 kcal/mol  (ring closure (ring of 3))

* * *

# CCC(Cl)(COC)OC(C)C
→ CC/C(=C\OC)OC(C)C.Cl: barrier 32.3 kcal/mol; reaction energy 20.9 kcal/mol  (loss of hydrogen chloride)
→ C/C=C(\Cl)COC.CC(C)O: barrier 75.7 kcal/mol; reaction energy 20.0 kcal/mol
→ COCC(O)(Cl)CCC(C)C: barrier 87.0 kcal/mol; reaction energy -6.9 kcal/mol
→ CCC.COCC(=O)C(C)Cl: barrier 92.3 kcal/mol; reaction energy 11.2 kcal/mol

* * *

# CC#CCSS.OC(F)F
→ C/C=C(\CSS)OC(F)F: barrier 49.6 kcal/mol; reaction energy -22.6 kcal/mol  (addition)
→ C/C(=C\CSS)OC(F)F: barrier 50.3 kcal/mol; reaction energy -25.0 kcal/mol  (addition)
→ CC#CCSS.F.O=CF: barrier 50.4 kcal/mol; reaction energy 7.5 kcal/mol  (loss of hydrogen fluoride)